Calculated reaction energies (gas phase, no zero-point energy; from a machine-learned potential, ±0.6 kcal/mol)

Start: C=C1OC(C)C=NC1=O

| product | reaction energy (kcal/mol) | kind |
|---|---|---|
| C=C/C=N\C(=O)C(C)=O | -1.9 |  |
| C=C/C=N\C(=O)C(=C)O | 1.4 |  |
| C=C1OC(C)=CN=C1O | -8.2 | [1,5] hydrogen shift |
| C#CC(=O)/N=C\C(C)O | 27.7 |  |